Isomers by computed energy, kcal/mol (electronic energies, gas phase; best shapes found)

CC1N=CCC1(C)C < C/C=N\C=C\C(C)C < C=C/N=C\CC(C)C < CC(C)CC1CC=N1
0.0, 19.6 ± 0.6, 21.7 ± 0.6, 26.2 ± 0.6

---

CB1C(=O)CC=C1C < CBC(=O)CC#CC < CB/C(O)=C\C#CC < CB/C(C)=C1/CC1=O < C=C=C1CC1(O)BC < C[BH-]1C23CC12C(C)=[O+]3
0.0, 39.9 ± 0.6, 40.0 ± 0.6, 51.7 ± 0.6, 65.0 ± 0.6, 82.2 ± 0.6

---

CC1(C)CC/C(=C\CC=O)C1 < CC1(C)CCC(/C=C\C=O)C1 < CC1(C)CC=C(/C=C/CO)C1 < CC1(C)CC=C(/C=C\CO)C1 < CO/C=C/C1=CCC(C)(C)C1 < CC1(C)CC/C(=C\C2CO2)C1 < C=C(C)CCC(=C)CC1CO1
0.0, 0.9 ± 0.4, 7.0 ± 0.4, 9.2 ± 0.4, 15.0 ± 0.4, 21.3 ± 0.4, 40.5 ± 0.4

---

C=C(C(=O)CN)C(C)C < CC(C)[C@@H]1C[C@H](N)C1=O < CC(C)C1(C)NCC1=O < C/C(=C(/[O-])C=[NH2+])C(C)C
0.0, 2.0 ± 0.6, 6.9 ± 0.6, 18.1 ± 0.7

---

CSC(=O)CP < COC(=S)CP < COC1(S)CP1
0.0, 12.1 ± 0.4, 28.2 ± 0.4

---

CC(=O)CCC(C)OS(=O)(=O)O < C=C(O)CCC(C)OS(=O)(=O)O < C/C(O)=C/CC(C)OS(=O)(=O)O < CC(=O)CCC(C)[OH+]S(=O)(=O)[O-]
0.0, 11.1 ± 0.8, 11.9 ± 0.8, 14.2 ± 0.8

---

C=C(C)C1=CC(O)CC1 < C=C(C)/C(=C/C=O)CC < C=C(C)C(=C)CCC=O
0.0, 7.2 ± 0.4, 9.9 ± 0.4

---

CC1=CCC(N=C=N)C1 < CC1=CC(N=C=N)CC1 < CC1(N=C=N)CC=CC1 < C=C1CCC(N=C=N)C1 < C[C@@]12CC[C@@H](C1)N2C#N < C=C(C)CC/C=N/C#N
0.0, 0.3 ± 0.7, 0.7 ± 0.7, 3.3 ± 0.7, 8.7 ± 0.7, 10.9 ± 0.7

---

C=C(O)CNC(=O)CF < C=C1CNC(O)(CF)O1 < C=C(CN)OC(=O)CF < CC1(OC(=O)CF)CN1
0.0, 12.8 ± 0.6, 16.0 ± 0.6, 21.7 ± 0.6

---

CC1=C([O-])[S+]=CC1=S < C=[S+]c1csc([O-])c1 < CSC(=C=C=O)C=S < CSC1C(=S)C1=C=O < CSC1=CS[C]C1=O
0.0, 19.6 ± 2.1, 21.9 ± 2.1, 33.8 ± 2.1, 43.3 ± 2.1